Computed reactions and barriers (gas phase, no zero-point energy; relative to separate molecules; products in contact; machine-learned potential, ±0.9 kcal/mol)

CSCO[P:1](O)(O)=[O:2].c1c[nH:3]cn1>>CSCO[P:1](O)(O)([OH:2])[n:3]1ccnc1
broken N3-H4; formed P1-N3, O2-H4
reaction energy 17.3 kcal/mol, Ea = 28.5 kcal/mol

CS[CH2:1]OP(=O)(O)O.c1n[cH:3][nH][cH:2]1>>CS[C@H:1](OP(=O)(O)O)[C@H:3]1N=C[CH2:2]N1
broken C1-H4; formed C1-C3, H4-C2
reaction energy -1.6 kcal/mol, Ea = 62.9 kcal/mol

OP(OC[S:3][CH3:4])(=[O:1])[OH:2].c1c[n:5]c[nH]1>>OP(OC[S-:3])([O:1][CH3:4])=[O:2].c1c[nH+:5]c[nH]1
broken O2-H6, S3-C4; formed O1-C4, H6-N5
reaction energy 15.8 kcal/mol, Ea = 65.7 kcal/mol

* * *

C=C[C:3](C)=[CH2:2].COP(=O)(O)[OH:1]>>C=C[CH:3](C)[CH2:2][O:1]P(=O)(O)OC
broken O1-H4; formed O1-C2, H4-C3
reaction energy -8.8 kcal/mol, Ea = 50.0 kcal/mol

C=C(C)[CH:2]=[CH2:3].COP(=O)(O)[OH:1]>>C=C(C)[CH2:2][CH2:3][O:1]P(=O)(O)OC
broken O1-H4; formed O1-C3, H4-C2
reaction energy -10.5 kcal/mol, Ea = 50.0 kcal/mol

C=[CH:4]C(C)=[CH2:3].CO[P:1](O)(O)=[O:2]>>C=[C:4]=C(C)[CH2:3][P:1](O)(O)(OC)[OH:2]
broken C4-H5; formed P1-C3, O2-H5
reaction energy 41.5 kcal/mol, Ea = 72.1 kcal/mol